Calculated reaction path (electronic energies, gas phase; from a machine-learned potential, ±0.6 kcal/mol)

C[C@@H](N)/C(Cl)=C/[C@H](C)Cl → C=C/C=C(\Cl)C(C)N.Cl (loss of hydrogen chloride)

Start (Å)
C -2.254 -0.016 1.940
C -2.295 0.054 0.431
Cl -3.295 -1.332 -0.184
C -1.024 0.041 -0.357
C 0.260 -0.084 -0.018
Cl 0.827 -0.297 1.613
C 1.374 -0.078 -1.045
C 2.342 1.074 -0.830
N 2.124 -1.325 -1.104
H -1.687 0.823 2.339
H -1.797 -0.940 2.281
H -3.271 0.031 2.322
H -2.864 0.928 0.121
H -1.189 0.149 -1.423
H 0.883 0.051 -2.012
H 1.814 2.026 -0.790
H 3.060 1.096 -1.646
H 2.886 0.947 0.105
H 2.610 -1.475 -0.228
H 1.497 -2.109 -1.231

Saddle point (Å), 50.8 kcal/mol above the start
C -2.243 -0.238 1.974
C -2.111 0.221 0.647
Cl -3.135 -2.205 -0.085
C -0.983 0.173 -0.226
C 0.335 0.073 0.056
Cl 0.971 -0.027 1.648
C 1.385 0.066 -1.037
C 2.203 1.349 -1.015
N 2.271 -1.082 -0.988
H -1.360 -0.472 2.545
H -2.658 -1.268 1.483
H -3.086 0.158 2.526
H -3.018 0.578 0.178
H -1.220 0.252 -1.279
H 0.833 0.014 -1.976
H 1.559 2.223 -1.102
H 2.904 1.334 -1.844
H 2.766 1.428 -0.085
H 2.838 -1.062 -0.150
H 1.749 -1.949 -0.985

Product (Å), +12.2 kcal/mol from the start
C -2.265 0.289 2.109
C -2.213 0.622 0.809
Cl -1.416 -3.077 0.528
C -1.108 0.501 -0.137
C 0.197 0.246 0.039
Cl 0.900 0.020 1.608
C 1.172 0.083 -1.104
C 2.285 1.117 -1.063
N 1.756 -1.250 -1.179
H -1.421 -0.107 2.650
H -1.833 -1.913 0.868
H -3.190 0.421 2.650
H -3.124 1.003 0.363
H -1.389 0.632 -1.175
H 0.585 0.233 -2.012
H 1.877 2.127 -1.029
H 2.908 1.008 -1.948
H 2.909 0.972 -0.182
H 2.345 -1.409 -0.370
H 1.026 -1.953 -1.144

Bond lengths, start to saddle to product (Å; atoms in order): C1–H11 1.09, 1.21, 2.56; C2–Cl3 1.82, 2.73, 3.79; Cl3–H11 2.91, 1.89, 1.28